Calculated relative energies of isomers, kJ/mol (electronic energies, gas phase; best shapes found)

| isomer | energy |
|---|---|
| CC(C)=C(S)C(N)=O | 0 |
| CC1(C)NC(=O)C1S | 29 ± 2 |
| CC(C)(N)C1SC1=O | 75 ± 2 |
| CC(C)(N)C(S)=C=O | 90 ± 2 |
| CC(C)(N)C(=S)C=O | 90 ± 2 |
| C[C@@]1(N)C[C@@]1(S)C=O | 116 ± 2 |

---

| isomer | energy |
|---|---|
| C=C(F)CCl | 0 |
| C/C(Cl)=C/F | 2 ± 1 |
| C=CC(F)Cl | 5 ± 1 |
| C=C(Cl)CF | 5 ± 1 |
| F[C@@H]1C[C@@H]1Cl | 58 ± 1 |

---

| isomer | energy |
|---|---|
| C[C@@H](O)C[C@H]1OCNC1=O | 0 |
| CC(O)/C=C/C(=O)NCO | 22 ± 3 |
| C[C@@H](O)C[C@H]1OCN=C1O | 33 ± 3 |
| C=NC(=O)[C@H](O)C[C@@H](C)O | 68 ± 3 |
| C[C@@H](O)C[C@H](C=O)OC=N | 83 ± 3 |

---

| isomer | energy |
|---|---|
| CC(C=O)CC(=O)Cl | 0 |
| C=C(C)COC(=O)Cl | 32 ± 2 |
| CC1=COC(O)(Cl)C1 | 37 ± 2 |
| CC1=CC(O)(Cl)OC1 | 38 ± 2 |
| C=C1COC(O)(Cl)C1 | 51 ± 2 |
| CC1(CC(=O)Cl)CO1 | 83 ± 2 |
| C=C1COC(Cl)OC1 | 99 ± 2 |

---

| isomer | energy |
|---|---|
| BrC1=NN2SNC=C12 | 0 |
| BrC1=C=CNSN=N1 | 12 ± 2 |
| BrC1=C=CN=[S+]N[N-]1 | 80 ± 3 |

---

| isomer | energy |
|---|---|
| C=CC(F)CP(=O)(OC)OC | 0 |
| COP(=O)(C/C=C/CF)OC | 2 ± 3 |
| COP(O)(=C/C=C/CF)OC | 151 ± 3 |
| COP1(O)(OC)CC=C1CF | 185 ± 3 |
| COP1(O)(OC)C/C1=C/CF | 281 ± 3 |

---

| isomer | energy |
|---|---|
| C=C(C)/C=[NH+]/C(C)(C)C | 0 |
| CC(C)C1=[NH+]C(C)(C)C1 | 8 ± 3 |
| C=C(C)/C=[NH+]/CC(C)C | 16 ± 3 |

---

| isomer | energy |
|---|---|
| [N-]=[N+]=NC(=O)C/C=C/CCN | 0 |
| NCC[C@@H]1N=NN2C(=O)C[C@@H]12 | 23 ± 3 |
| [N-]=[N+]=N[C@@H]1C=C[C@H](CCN)O1 | 49 ± 3 |

---

| isomer | energy |
|---|---|
| O=C1[C@@H](S)OP[C@@H]1P | 0 |
| OC1=C(P)POC1S | 16 ± 2 |
| O=C(C=S)C(P)PO | 30 ± 2 |
| OC1=C(S)OPC1P | 34 ± 2 |
| O[C@]12P[C@H]1PO[C@@H]2S | 48 ± 2 |
| O=CC(P)POC=S | 48 ± 2 |
| O[C@]12S[C@H]1OP[C@@H]2P | 49 ± 2 |
| O=CC(S)O/P=C/P | 81 ± 3 |
| O=C(C=[SH+])C(P)P[O-] | 140 ± 9 |

---

| isomer | energy |
|---|---|
| COC(C)=C=C/C=N\S | 0 |
| C#CC(C)(OC)SN=C | 49 ± 9 |
| COC(C)=C=CCN=S | 88 ± 9 |